Calculated start, saddle point and product (electronic energies, gas phase; ±3 kJ/mol)

CC1=NPNCC1=C=O → CC1=C(C=O)CNP=N1 ([1,5] hydrogen shift)

16
reactant, positions in Å
C 0.8 1.8 1.1
C 0.6 0.6 0.2
N 1.6 0.2 -0.6
P 1.5 -1.0 -1.8
N -0.1 -1.6 -1.7
C -0.7 -1.5 -0.4
C -0.7 -0.1 0.2
C -1.7 0.5 0.8
O -2.7 0.9 1.2
H 0.7 1.5 2.1
H 0.1 2.6 0.9
H 1.8 2.2 0.9
H 2.1 -2.0 -1.1
H -0.7 -1.2 -2.4
H -1.8 -1.8 -0.4
H -0.2 -2.2 0.3

16
transition state, 200 kJ/mol above the reactant
C 0.4 2.2 0.5
C 0.4 0.8 -0.0
N 1.4 0.4 -0.7
P 1.6 -1.2 -1.1
N 0.0 -1.6 -1.6
C -1.1 -0.9 -0.9
C -0.7 -0.1 0.3
C -0.1 -1.0 1.3
O -0.2 -1.4 2.4
H 0.3 2.2 1.6
H -0.4 2.8 0.1
H 1.4 2.7 0.3
H 1.0 -1.5 0.7
H -0.1 -2.5 -1.8
H -1.6 -0.2 -1.6
H -1.8 -1.6 -0.6

16
product, -28 kJ/mol relative to the reactant
C 0.9 1.9 0.8
C 0.4 0.8 -0.1
N 1.0 0.9 -1.4
P 1.3 -0.3 -2.4
N 0.4 -1.5 -1.8
C -0.7 -1.3 -0.9
C -0.4 -0.3 0.2
C -0.9 -0.5 1.5
O -1.0 0.2 2.5
H 0.6 1.6 1.8
H 0.4 2.8 0.5
H 1.9 2.0 0.7
H -1.3 -1.6 1.6
H 0.5 -2.5 -2.2
H -1.6 -0.9 -1.5
H -1.0 -2.2 -0.4

Bond lengths, start to saddle to product (Å; atoms in order): P4–H13 1.41, 1.86, 4.93; C8–H13 4.90, 1.30, 1.11